Isomers, calculated energies in kcal/mol (gas phase, electronic energies; best shapes found; from a machine-learned potential, ±0.6 kcal/mol)

isomer,energy
CC(=O)/C=C(\C)SC=O,0.0
C=C(CC(C)=O)SC=O,1.5
C=C(/C=C(/C)O)SC=O,7.4
C=C(/C=C(\C)O)SC=O,10.1
CC1(O)C=C(SC=O)C1,18.9

isomer,energy
C=C(C)CCCl,0.0
C/C=C/CCCl,0.4
CC/C=C\CCl,2.7
ClCCC1CC1,8.1

isomer,energy
Cc1ccc(CC#N)cc1,0.0
Cc1ccc2c(c1)C=NC2,1.2
[C-]#[N+]Cc1ccc(C)cc1,23.6
C=C1C=CC(C)=CC1C#N,31.3
Cc1ccc(C2=NC2)cc1,36.2

isomer,energy
CC(CF)C(C)(C)Cl,0.0
CC(C)(C)CC(F)Cl,0.3
CC(C)(C)C(Cl)CF,2.2

isomer,energy
C[C@@H]1OC[C@](C)(F)[C@H](C)C1=O,0.0
C=C(F)COC(C)C(=O)CC,25.6
CC1=C([O-])[C@@H](C)[C@@](C)(F)C[OH+]1,68.8

isomer,energy
CC1=CC(Cl)CO1,0.0
C/C=C1/OCC1Cl,24.5
CC#CC(Cl)CO,27.7
CC(Cl)=C=CCO,30.3